Isomers by computed energy, kcal/mol (gas phase, no zero-point energy; best shapes found; from a machine-learned potential)

isomer,energy
BN(CC(C)F)[SiH2]C,0.0
BN[C@H]([SiH2]C)[C@H](C)F,13.5 ± 0.6
C[SiH2][NH+]1[BH2-]C1C(C)F,20.9 ± 0.6

isomer,energy
COC(C)C(=O)CC(C)=O,0.0
COC(C)C(=O)/C=C(\C)O,5.1 ± 0.4
C[C@H](O)/C=C1\OCO[C@H]1C,9.8 ± 0.4
C=C(O)/C=C(\O)C(C)OC,15.9 ± 0.4

isomer,energy
CCC(=O)S/C(C)=C/C(=O)P,0.0
CCC(=O)S/C(C)=C\C(O)=P,2.5 ± 0.8
CCC(=O)SC(C)=C=C(O)P,19.7 ± 0.8
CC#CC(O)(P)OC(=S)CC,34.8 ± 0.8

isomer,energy
CC1C=CNC(C)(C)C1,0.0
CC=C=CCC(C)(C)N,31.4 ± 0.6
C#CC(C)CC(C)(C)N,34.0 ± 0.6
C=C1CC1CC(C)(C)N,38.7 ± 0.6

isomer,energy
C#CC#CCCCCC(N)=S,0.0
C#CC#C[C@H]1CCC[C@]1(N)S,2.5 ± 0.8
C#CC#C[C@H]1CCC[C@]1([NH3+])[S-],21.4 ± 0.8

isomer,energy
C[C@H]1CC=N[C@H]1C,0.0
CCC1CC=NC1,2.1 ± 0.5
C/C=N\C=C\CC,18.7 ± 0.5
C=C/N=C\CCC,21.2 ± 0.5

isomer,energy
CCO[C@H]1CC[C@@H](O)[C@H]1O,0.0
CCOC(CC)C(=O)CO,3.2 ± 0.4
CCO[C@H]1CC[C@]1(O)CO,16.7 ± 0.4

isomer,energy
C=N/C(O)=N\C(=O)F,0.0
O=C=N/C(F)=N/CO,3.3 ± 0.6
O=C(F)N=C=NCO,6.4 ± 0.6
N#C/N=C(/F)OCO,12.7 ± 0.6
O/C(F)=N\C1=NC1O,33.6 ± 0.6

isomer,energy
O=C(S)C1(C=S)CCOC1,0.0
OC(=S)C1(C=S)CCOC1,2.2 ± 0.7
C=CC(C=S)(CO)C(=O)S,9.8 ± 0.7

isomer,energy
C[C@]12CO[C@H](CO1)C2,0.0
COC1(C)C=COC1,12.6 ± 0.3
C=CC(C)(C=O)OC,17.3 ± 0.3
CO[C@@]1(C)[C@H]2CO[C@H]21,48.2 ± 0.3